Easiest reactions found, calculated (electronic energies, gas phase; machine-learned potential, ±3 kJ/mol)

reaction, reaction energy, barrier (kJ/mol)
CO/C(C(=O)S)=C(/O)C(C)=O>>CO/C(C(=O)C(C)=O)=C(/O)S  25  32
CO/C(C(=O)S)=C(/O)C(C)=O>>CO/C(C(O)=S)=C(/O)C(C)=O  12  137
CO/C(C(=O)S)=C(/O)C(C)=O>>CO[C@]1(C(=O)S)C(=O)[C@@]1(C)O  154  196
CO/C(C(=O)S)=C(/O)C(C)=O>>COC(C(=O)C(C)=O)C(O)=S  24  233